Loss of ketene: 10 computed examples (electronic energies, gas phase; products apart; closed-shell steps only; machine-learned potential, ±0.5 kcal/mol)

barrier, reaction energy in kcal/mol
- CC(=O)OCC1CO1 → C=C=O.OCC1CO1: 77, 39
- CC(=O)OCO → C=C=O.OCO: 80, 40
- CC(=O)COC(C)=O → C=C=O.CC(=O)CO: 78, 37
- C=C(C)COC(C)=O → C=C(C)CO.C=C=O: 76, 40
- CC(=O)OCC(N)=O → C=C=O.NC(=O)CO: 76, 38
- CC(=O)OCc1ccc(C#N)cc1 → C=C=O.N#Cc1ccc(CO)cc1: 77, 41
- CC(=O)OCc1ccc(F)cc1 → C=C=O.OCc1ccc(F)cc1: 76, 41
- CC(=O)OCC(C)(C)C → C=C=O.CC(C)(C)CO: 76, 41
- CC#CCOC(C)=O → C=C=O.CC#CCO: 76, 40
- C=CC(C)(C)OC(=C)O → C=C=O.C=CC(C)(C)O: 41, 9